[R]C(CO)CN(C)C (loss of formaldehyde): computed barriers against R (gas phase, electronic energies; products apart; closed-shell steps only; lowest routes found; machine-learned potential, ±3 kJ/mol)

R = chloro: CN(C)CC(Cl)CO → C=O.CN(C)CCCl

| R | barrier (kJ/mol) | reaction energy (kJ/mol) |
|---|---|---|
| oxiranyl | 406 | 94 |
| chloro | 415 | 93 |
| H | 389 | 75 |
| methoxy | 432 | 94 |
| isopropyl | 389 | 82 |
| acetamido | 419 | 110 |